Computed reactant, transition state and product (gas phase, electronic energies; ±3 kJ/mol)

CC(=N)CC1=CNCO1 → C=C1CC2(CNCO2)N1

19
reactant, positions in Å
C 1.68 -1.33 -0.31
C 1.86 0.16 -0.25
N 2.77 0.82 -0.85
C 0.89 0.93 0.62
C -0.52 0.51 0.42
C -1.43 0.00 1.26
N -2.66 -0.25 0.55
C -2.45 0.50 -0.68
O -1.02 0.62 -0.86
H 0.72 -1.56 -0.79
H 1.65 -1.75 0.69
H 2.48 -1.80 -0.88
H 3.38 0.19 -1.37
H 1.02 1.99 0.41
H 1.14 0.75 1.67
H -1.32 -0.21 2.30
H -2.76 -1.24 0.36
H -2.84 1.51 -0.55
H -2.88 0.01 -1.54

19
transition state, 260 kJ/mol above the reactant
C 1.70 -1.39 0.51
C 1.76 -0.20 -0.25
N 2.06 -0.02 -1.50
C 1.09 1.05 0.39
C -0.34 0.82 0.26
C -0.96 -0.39 0.71
N -2.20 -0.49 -0.07
C -2.42 0.85 -0.51
O -1.10 1.51 -0.57
H -0.05 -1.18 0.50
H 1.80 -1.32 1.59
H 1.96 -2.32 0.04
H 2.57 -0.83 -1.85
H 1.41 1.95 -0.14
H 1.40 1.08 1.44
H -1.08 -0.52 1.79
H -2.03 -1.09 -0.87
H -2.99 1.42 0.23
H -2.87 0.91 -1.49

19
product, +37 kJ/mol relative to the reactant
C 3.00 -0.74 0.57
C 1.84 -0.17 0.26
N 0.95 -0.34 -0.82
C 0.91 0.82 0.92
C -0.14 0.31 -0.08
C -1.25 -0.61 0.44
N -2.30 -0.51 -0.57
C -2.21 0.88 -0.94
O -0.83 1.27 -0.84
H -0.92 -1.63 0.60
H 3.53 -0.45 1.47
H 3.45 -1.50 -0.06
H 0.84 -1.23 -1.29
H 1.18 1.86 0.73
H 0.69 0.66 1.97
H -1.63 -0.21 1.39
H -2.04 -1.08 -1.36
H -2.80 1.48 -0.24
H -2.55 1.05 -1.96

Changing bonds at start, saddle and product (Å; atoms numbered as listed): C1–H10 1.09, 1.76, 4.02; N3–C5 3.54, 3.10, 1.47; C6–H10 3.36, 1.22, 1.09